[1,2] hydrogen shift, calculated (gas phase, electronic energies; closed-shell steps only; machine-learned potential)

(barrier, reaction energy; kcal/mol)
- CC/C=C(\C)O/N=C\NC → CC/C=C(\C)ON[C]NC: 65.3 ± 0.7, 22.9 ± 0.7
- NC1=NC=NCC1 → NC1=N[CH-][NH+]=CC1: 69.2 ± 0.5, 28.6 ± 0.5
- COC(N)(F)NC#CO → COC(N)(F)[NH+]=C=C[O-]: 58.2 ± 0.6, -3.3 ± 0.6
- C=NN1CCCCC1N → [CH]NN1CCCCC1N: 87.7 ± 0.6, 40.4 ± 0.6
- COC1(Cl)NC=NO1 → COC1(Cl)N[C]NO1: 62.7 ± 0.6, 27.6 ± 0.6
- C=C(N)/C(=N\C)P(C)C(C)=O → C=[NH+]/C(C(=C)N)=P(\C)=C(\C)[O-]: 68.2 ± 0.8, 21.8 ± 0.8
- BCNC/C=C/O → [BH3-]/C=[NH+]\C/C=C/O: 7.7 ± 0.5, 2.8 ± 0.5
- C[C@@]12C[C@@H]1C=NC2=O → C[C@@]12C[C@@H]1[C]NC2=O: 79.7 ± 0.6, 28.0 ± 0.6
- CC/C(=C/SN)C(C)C → CCC([C]SN)C(C)C: 62.4 ± 0.6, 37.9 ± 0.6
- CCC1=C(C)C(Cl)=C(C)NC1 → CCC1C=[NH+][C-](C)C(Cl)=C1C: 76.1 ± 2.2, 21.8 ± 0.8